Isomers, calculated energies in kcal/mol (gas phase, electronic energies; best shapes found; ±0.6 kcal/mol)

O=C(O)/N=C\C=C\c1ccccc1 < OC1=NC=CC(c2ccccc2)O1 < O=C=N/C=C\C(O)c1ccccc1 < OC(O)=NC=C=Cc1ccccc1
0, 7, 10, 27

C=C/C(CC)=N/C[SiH3] < C/C=C(/CC)N1C[SiH2]1 < CCC1=CCN1C[SiH3] ≈ C=C[C-](CC)[N+](=C)[SiH3] < C=C=C(CC)NC[SiH3]
0, 4, 18, 18, 19